Computed reactions, easiest found (gas phase, no zero-point energy; products apart; machine-learned potential)

Start: CC(=O)NC1CCC=C1CCl
* CC(=N)OC1CCC=C1CCl, ΔE = 15.4 ± 0.8 kcal/mol   barrier 51.7 ± 0.8 kcal/mol
* C=C1N[C@@H]2CCC[C@]2(CCl)O1, ΔE = 12.2 ± 0.8 kcal/mol   barrier 65.5 ± 0.8 kcal/mol
* CC(=O)N/C=C(/CCl)C1CC1, ΔE = 20.8 ± 0.8 kcal/mol   barrier 79.4 ± 2.1 kcal/mol
* C.O=C=NC1CCC=C1CCl, ΔE = 16.2 ± 0.8 kcal/mol   barrier 86.1 ± 0.8 kcal/mol
* C=CC(CCl)C(=C)NC(C)=O, ΔE = 18.8 ± 0.8 kcal/mol   barrier 88.5 ± 0.8 kcal/mol